Computed reactant, transition state and product (gas phase, electronic energies; machine-learned potential, ±0.02 eV)

O=C1CSC2=CC2C1 → O=C1CC=C[C]SC1 (ring opening)

14
reactant, positions in Å
O 0.21 2.47 0.02
C 0.31 1.28 0.22
C -0.06 0.71 1.59
S -1.26 -0.68 1.65
C -0.92 -1.26 0.09
C -0.49 -2.04 -0.86
C -0.44 -0.56 -1.14
C 0.78 0.31 -0.84
H 0.86 0.36 2.06
H -0.48 1.52 2.18
H -0.28 -3.02 -1.23
H -1.16 -0.11 -1.81
H 1.14 0.87 -1.70
H 1.58 -0.31 -0.44

14
transition state, 0.95 eV above the reactant
O -1.50 -1.80 -0.60
C -0.48 -1.16 -0.44
C 0.41 -0.77 -1.59
S 0.37 1.07 -1.79
C 0.40 1.79 -0.33
C 0.29 1.87 1.01
C -0.50 0.73 1.25
C -0.04 -0.66 0.92
H 0.02 -1.17 -2.52
H 1.44 -1.08 -1.42
H 0.43 2.75 1.62
H -1.52 0.83 1.61
H 1.05 -0.69 0.98
H -0.46 -1.35 1.66

14
product, -0.01 eV relative to the reactant
O -0.05 -2.62 -0.20
C 0.01 -1.41 -0.20
C 0.05 -0.61 -1.48
S 1.40 0.65 -1.45
C 1.03 1.86 -0.44
C -0.16 1.81 0.36
C -0.57 0.73 1.08
C 0.08 -0.61 1.10
H -0.88 -0.06 -1.56
H 0.19 -1.27 -2.33
H -0.67 2.75 0.52
H -1.38 0.88 1.78
H 1.16 -0.50 1.27
H -0.30 -1.24 1.89

Bond lengths, start to saddle to product (Å; atoms in order): C5–C7 1.49, 2.10, 2.48


C=C1NN=C2CN2C1=C → [C-]#[N+]NC(=C)C(=C)N=C

16
reactant, positions in Å
C 0.24 2.26 -0.65
C 0.06 1.13 0.05
N 0.19 1.11 1.46
N 0.55 -0.12 2.06
C -0.17 -1.03 1.53
C -0.30 -2.29 0.85
N -0.97 -1.01 0.40
C -0.36 -0.15 -0.56
C -0.18 -0.50 -1.84
H 0.02 2.29 -1.71
H 0.58 3.17 -0.18
H 0.79 1.84 1.82
H 0.55 -2.64 0.27
H -1.00 -3.04 1.17
H 0.32 0.15 -2.53
H -0.55 -1.46 -2.19

16
transition state, 1.31 eV above the reactant
C 0.11 2.24 -0.65
C 0.01 1.09 0.03
N 0.20 1.08 1.43
N 0.65 -0.08 2.02
C 0.39 -1.25 1.87
C -0.54 -2.11 0.71
N -1.16 -1.01 0.24
C -0.36 -0.21 -0.58
C 0.04 -0.56 -1.81
H -0.15 2.26 -1.70
H 0.39 3.16 -0.17
H 0.72 1.87 1.78
H 0.25 -2.58 0.13
H -1.15 -2.80 1.28
H 0.66 0.09 -2.40
H -0.30 -1.49 -2.24

16
product, 0.23 eV relative to the reactant
C 0.13 2.22 -0.59
C 0.01 1.05 0.04
N 0.13 0.98 1.46
N 0.92 -0.02 1.91
C 1.51 -0.96 2.28
C -1.12 -2.14 0.37
N -1.37 -0.95 0.02
C -0.33 -0.23 -0.61
C 0.25 -0.62 -1.74
H -0.11 2.29 -1.64
H 0.44 3.12 -0.07
H 0.40 1.86 1.89
H -0.13 -2.60 0.25
H -1.91 -2.73 0.82
H 1.02 -0.02 -2.20
H -0.07 -1.53 -2.24

Bond lengths, start to saddle to product (Å; atoms in order): C5–C6 1.44, 1.72, 3.46; C5–N7 1.38, 2.26, 3.66


C=NC1(C)ON1C → C=NO/C(C)=N\C

15
reactant, positions in Å
C 0.15 1.91 -0.63
N -0.34 0.76 -0.85
C 0.32 -0.36 -0.26
C 0.90 -1.28 -1.29
O 1.08 -0.17 0.91
N -0.22 -0.96 0.91
C -1.23 -0.22 1.64
H 1.02 2.06 0.01
H -0.32 2.77 -1.09
H 1.68 -0.77 -1.84
H 0.12 -1.60 -1.98
H 1.32 -2.15 -0.78
H -1.20 0.86 1.46
H -1.10 -0.42 2.69
H -2.20 -0.62 1.32

15
transition state, 1.47 eV above the reactant
C -0.41 1.70 -0.10
N -0.14 0.72 -1.00
C 0.54 -0.31 -0.56
C 0.97 -1.39 -1.49
O 1.11 -0.36 0.71
N -0.23 -0.97 0.91
C -0.95 -0.08 1.63
H 0.36 2.01 0.60
H -1.07 2.48 -0.45
H 2.01 -1.21 -1.78
H 0.35 -1.39 -2.38
H 0.92 -2.35 -0.99
H -1.12 0.98 0.83
H -0.44 0.45 2.43
H -1.95 -0.45 1.85

15
product, -0.66 eV relative to the reactant
C -0.19 2.27 -0.62
N 0.02 1.04 -1.38
C 0.09 -0.04 -0.74
C 0.29 -1.36 -1.41
O -0.03 -0.02 0.64
N 0.02 -1.29 1.23
C -0.13 -1.18 2.49
H 0.64 2.47 0.06
H -0.27 3.10 -1.32
H 1.19 -1.85 -1.05
H 0.37 -1.17 -2.48
H -0.54 -2.03 -1.21
H -1.10 2.22 -0.02
H -0.28 -0.23 2.98
H -0.10 -2.10 3.05

Bond lengths, start to saddle to product (Å; atoms in order): C3–N6 1.43, 1.79, 2.33; C7–H13 1.09, 1.34, 4.33; C1–H13 2.70, 1.38, 1.09